Lowest calculated barriers found (electronic energies, gas phase; reactants and products apart; closed-shell steps only)

NC1C=C(C#CO)C1

| product | barrier (eV) | reaction energy (eV) | kind |
|---|---|---|---|
| C=C(C#CO)/C=C/N | 1.06 ± 0.02 | -0.56 ± 0.02 | ring opening |
| NC1CC(=C=C=O)C1 | 2.57 ± 0.03 | -0.83 ± 0.02 | [1,5] hydrogen shift |
| NC1C=C(C=C=O)C1 | 2.64 ± 0.03 | -1.37 ± 0.02 |  |
| NC1=CC(=C=CO)C1 | 3.21 ± 0.02 | -0.61 ± 0.02 | [1,5] hydrogen shift |
| OC=C=C1C[C@H]2N[C@@H]12 | 3.58 ± 0.02 | 0.35 ± 0.03 |  |
| C/C(C#CO)=C\C=N | 3.79 ± 0.02 | -0.64 ± 0.02 |  |

* * *

CC1CC2=C1NC2

| product | barrier (eV) | reaction energy (eV) | kind |
|---|---|---|---|
| C=C1CC(C)C1=N | 1.06 ± 0.02 | -2.45 ± 0.02 | ring opening |
| C=C1CN/C1=C\C | 1.19 ± 0.02 | -2.01 ± 0.02 | ring opening |
| C=C1CN/C1=C/C | 1.34 ± 0.02 | -1.97 ± 0.02 | ring opening |
| C[C@H]1C[C@]23CN2[C@H]13 | 2.71 ± 0.02 | -0.52 ± 0.02 |  |
| C[C@H]1C[C@]12C=NC2 | 2.71 ± 0.02 | -1.67 ± 0.02 |  |

* * *

NCC#CC1CC1

| product | barrier (eV) | reaction energy (eV) | kind |
|---|---|---|---|
| C/C=C/C#CCN | 2.80 ± 0.09 | -0.42 ± 0.02 |  |
| [NH3+]CC#C[C-]1CC1 | 3.05 ± 0.02 | 2.98 ± 0.02 | [1,5] hydrogen shift |
| CCC=C=C=CN | 3.30 ± 0.02 | -0.19 ± 0.02 |  |
| C#CC1CC1.C=N | 3.53 ± 0.02 | 1.06 ± 0.02 |  |
| C(=C1/CN1)/C1CC1 | 4.07 ± 0.02 | 0.41 ± 0.02 |  |

* * *

BrC1=NN1.C=C(CC)CS

| product | barrier (eV) | reaction energy (eV) | kind |
|---|---|---|---|
| CCC1(CS)CN1C(=N)Br | 0.37 ± 0.03 | -2.77 ± 0.03 |  |
| C=C(CC)CSC1(Br)NN1 | 1.25 ± 0.03 | -1.55 ± 0.03 | addition |

* * *

CC1=CSC1C.O=C1OC1=C=S

| product | barrier (eV) | reaction energy (eV) | kind |
|---|---|---|---|
| C=C1[C@H](S/C=C2\OC2=O)S[C@H]1C | 0.60 ± 0.04 | -1.36 ± 0.04 | addition |

* * *

CC1PCCOC1(C)C

| product | barrier (eV) | reaction energy (eV) | kind |
|---|---|---|---|
| C=C(C)C(C)PCCO | 2.95 ± 0.03 | 0.65 ± 0.03 |  |
| C.CC1(C)C=PCCO1 | 3.87 ± 0.09 | 0.77 ± 0.03 | loss of methane |
| C/C=P\CCOC(C)C | 4.12 ± 0.03 | 0.91 ± 0.03 |  |
| C=PC(C)C(C)(C)OC | 4.32 ± 0.03 | 1.05 ± 0.03 |  |

* * *

C[C@H](Cl)[C@@]1(C)CC(=O)OCO1

| product | barrier (eV) | reaction energy (eV) | kind |
|---|---|---|---|
| C=CC1(C)CC(=O)OCO1.Cl | 2.67 ± 0.03 | 0.85 ± 0.03 | loss of hydrogen chloride |
| C[C@H](Cl)[C@@](C)(CC=O)OC=O | 2.83 ± 0.03 | 0.28 ± 0.03 |  |
| C=C(CC(=O)OCO)C(C)Cl | 2.89 ± 0.03 | 0.29 ± 0.03 |  |
| C[C@H](Cl)[C@@]1(C)C=C(O)OCO1 | 3.09 ± 0.03 | 0.76 ± 0.03 | [1,3] hydrogen shift |
| C/C(=C\C(=O)OCO)C(C)Cl | 3.21 ± 0.03 | 0.21 ± 0.03 |  |
| C=C(O)OCOC(=C)C(C)Cl | 3.33 ± 0.04 | 1.94 ± 0.03 |  |

* * *

C=C(C=S)NC

| product | barrier (eV) | reaction energy (eV) | kind |
|---|---|---|---|
| CNC1=CSC1 | 1.62 ± 0.02 | 0.39 ± 0.02 | ring closure (ring of 4) |
| CN[C@]12C[C@H]1S2 | 2.06 ± 0.02 | 1.40 ± 0.02 |  |
| C/N=C1\CC1S | 2.08 ± 0.02 | 1.13 ± 0.02 |  |
| C=C1CSCN1 | 2.75 ± 0.02 | -0.32 ± 0.02 |  |
| C=C1C(S)N1C | 2.79 ± 0.09 | 1.35 ± 0.02 |  |
| C/N=C(/C)C=S | 3.01 ± 0.02 | 0.21 ± 0.02 | [1,3] hydrogen shift |
| C=C=NC.[CH]S | 3.81 ± 0.02 | 3.80 ± 0.02 |  |